Calculated relative energies of isomers, kcal/mol (gas phase, no zero-point energy; best shapes found; ±0.6 kcal/mol)

CO[C@]1(S)CPO[C@H]1F  0.0
COC(=S)CPOCF  2.3
COC(S)(C=O)CPF  4.1
COC(S)(CP)C(=O)F  10.4

---

C=C(CC)C/C=N/C  0.0
CN[C@H]1C[C@@H]2C[C@H]1C2  2.3
C/N=C/CC1CCC1  5.3
CN/C=C/C1CCC1  8.2